Reactions found by calculation (gas phase, electronic energies; products apart; closed-shell steps only; machine-learned potential, ±0.5 kcal/mol)

reactant: C[O:3][CH2:2][CH:1](O)C(=O)Cc1ccccc1
product: C[OH:3].O=C(Cc1ccccc1)[C:1](O)=[CH2:2]
bonds: broken C1-H4, C2-O3; formed O3-H4
barrier: 65 kcal/mol
reaction energy: 13 kcal/mol

reactant: COC[CH:1]([OH:2])[C:3](=O)Cc1ccccc1
product: COC[CH:1]=[O:2].O=[CH:3]Cc1ccccc1
bonds: broken C1-C3, O2-H4; formed C3-H4
barrier: 101 kcal/mol
reaction energy: 23 kcal/mol

* * *

reactant: P[CH:4]=C=[N:3][NH:2][CH3:1]
product: P[CH2:4]C#[N:3].[CH2:1]=[NH:2]
bonds: broken C1-H5, N2-N3; formed C4-H5
barrier: 31 kcal/mol
reaction energy: -27 kcal/mol

reactant: C[NH:1]N=[C:2]=C[PH2:3]
product: C[NH2+:1][N-][C:2]1=C[PH:3]1
bonds: broken P3-H4; formed N1-H4, C2-P3
barrier: 45 kcal/mol
reaction energy: 31 kcal/mol

reactant: CN[N:1]=C=C[PH2:2]
product: CN[NH:1][C]C=[PH:2]
bonds: broken P2-H3; formed N1-H3
barrier: 50 kcal/mol
reaction energy: 21 kcal/mol

reactant: CNN=[C:1]=C[PH2:2]
product: CN/N=[CH:1]/C=[PH:2]
bonds: broken P2-H3; formed C1-H3
barrier: 50 kcal/mol
reaction energy: -16 kcal/mol

reactant: C[NH:1]N=[C:2]=CP
product: C/[N:1]=N/[CH:2]=C\P
bonds: broken N1-H3; formed C2-H3
barrier: 55 kcal/mol
reaction energy: -12 kcal/mol

* * *

reactant: ClCC1(CC[NH2:1])O[CH:2]=CN1[OH:3]
product: ClCC1(CC[NH2:1])O[CH2:2]C=[N+]1[O-:3]
bonds: broken N1-H4, O3-H5; formed N1-H5, C2-H4
barrier: 41 kcal/mol
reaction energy: -1 kcal/mol

reactant: NCCC1(CCl)OC=C[N:1]1[OH:2]
product: NCCC1(CCl)OC=C[NH+:1]1[O-:2]
bonds: broken O2-H3; formed N1-H3
barrier: 54 kcal/mol
reaction energy: 24 kcal/mol

reactant: NCC[C:1]1(CCl)N([OH:4])[CH:3]=C[O:2]1
product: NCC/[C:1](CCl)=[N+](\[CH2:3]C=[O:2])[O-:4]
bonds: broken C1-O2, O4-H5; formed C3-H5
barrier: 69 kcal/mol
reaction energy: 4 kcal/mol

reactant: N[CH2:1]CC1(CCl)O[CH:2]=[CH:3]N1O
product: N[C@H:1]1C[C@]2(CCl)O[C@H:2]1[CH2:3]N2O
bonds: broken C1-H4; formed C1-C2, C3-H4
barrier: 101 kcal/mol
reaction energy: -10 kcal/mol

* * *

reactant: O=C1CCC(=[C:1]=O)C1=[O:2]
product: O=C1CCC2=C1[O:2][C:1]2=O
bonds: formed C1-O2
barrier: 32 kcal/mol
reaction energy: 29 kcal/mol

reactant: O=C=C1C[CH2:1][C:2](=O)[C:3]1=O
product: O=C=C(C[CH:1]=[C:2]=O)[CH:3]=O
bonds: broken C1-H4, C2-C3; formed C3-H4
barrier: 76 kcal/mol
reaction energy: 19 kcal/mol

reactant: O=C=[C:1]1[CH2:2]CC(=O)[C:3]1=O
product: O=C=[C:1]=[CH:2]CC(=O)[CH:3]=O
bonds: broken C1-C3, C2-H4; formed C3-H4
barrier: 86 kcal/mol
reaction energy: 40 kcal/mol

reactant: O=C1[C:2](=[C:1]=O)CC[C:3]1=[O:4]
product: O=C1[C@@:2]23CC[C@@:3]12[O:4][C:1]3=O
bonds: formed C1-O4, C2-C3
barrier: 90 kcal/mol
reaction energy: 73 kcal/mol